Calculated start, saddle point and product (electronic energies, gas phase; ±0.03 eV)

C[C@H]1O[C@@](C)(CN)[C@H]1C → C/C=C(/C)CN.CC=O (retro-[2+2] cycloaddition)

Reactant (Å):
C -1.458 -1.910 -1.326
C -1.377 -0.900 -0.212
O -0.397 -1.263 0.785
C 0.143 0.087 0.806
C -0.285 0.816 2.059
C 1.653 0.008 0.676
N 2.258 1.338 0.623
C -0.698 0.466 -0.442
C 0.017 0.667 -1.764
H -2.192 -1.600 -2.070
H -0.494 -2.041 -1.814
H -1.769 -2.871 -0.921
H -2.358 -0.791 0.258
H 0.068 1.845 2.035
H -1.372 0.809 2.144
H 0.133 0.323 2.937
H 2.018 -0.501 1.569
H 1.902 -0.629 -0.177
H 3.237 1.289 0.863
H 2.210 1.711 -0.316
H -1.360 1.310 -0.254
H -0.699 0.668 -2.587
H 0.747 -0.116 -1.964
H 0.531 1.628 -1.784

Transition state (Å), 2.55 eV above it:
C -1.609 -1.853 -1.293
C -1.101 -1.168 -0.049
O -0.089 -1.727 0.570
C 0.170 0.405 0.718
C -0.470 0.788 1.998
C 1.651 0.177 0.747
N 2.264 1.508 0.623
C -0.540 0.545 -0.497
C 0.170 0.567 -1.825
H -2.404 -1.290 -1.783
H -0.796 -2.038 -1.992
H -2.006 -2.820 -0.974
H -1.941 -0.820 0.573
H -0.121 1.800 2.224
H -1.554 0.809 1.921
H -0.159 0.125 2.801
H 1.920 -0.252 1.709
H 1.931 -0.534 -0.026
H 3.202 1.492 0.998
H 2.337 1.774 -0.349
H -1.444 1.143 -0.434
H -0.545 0.446 -2.636
H 0.893 -0.245 -1.901
H 0.694 1.510 -1.997

Product (Å), at +0.27 eV:
C -1.387 -2.493 -0.781
C -1.023 -2.109 0.617
O 0.033 -2.367 1.142
C 0.131 0.891 0.386
C -0.516 1.199 1.704
C 1.561 0.436 0.477
N 2.410 1.566 0.877
C -0.531 1.043 -0.770
C -0.013 0.828 -2.158
H -1.775 -1.622 -1.309
H -0.525 -2.901 -1.302
H -2.185 -3.237 -0.749
H -1.804 -1.567 1.181
H 0.071 1.944 2.239
H -1.530 1.575 1.575
H -0.546 0.306 2.332
H 1.629 -0.324 1.255
H 1.877 -0.037 -0.455
H 3.357 1.250 1.040
H 2.449 2.244 0.128
H -1.560 1.384 -0.707
H -0.559 0.031 -2.666
H 1.043 0.571 -2.178
H -0.151 1.731 -2.755

Bond lengths, start to saddle to product (Å; atoms in order): C2–C8 1.54, 1.86, 3.48; O3–C4 1.45, 2.15, 3.35


C/C(=C\CF)C(=S)N=N → C/C([C]S)=C\CF.N#N (loss of nitrogen)

Reactant (Å):
C 1.662 -0.146 0.725
C 0.234 -0.091 0.268
C -0.226 0.544 -0.833
C 0.481 1.336 -1.874
F 1.845 1.455 -1.715
C -0.747 -0.792 1.099
S -0.388 -1.607 2.458
N -2.145 -0.697 0.586
N -3.031 -1.264 1.232
H 1.744 0.269 1.728
H 1.986 -1.184 0.793
H 2.318 0.393 0.056
H -1.290 0.490 -1.025
H 0.302 0.879 -2.850
H 0.062 2.345 -1.897
H -2.614 -1.736 2.070

Transition state (Å), 0.75 eV above it:
C 1.738 -0.156 0.760
C 0.320 -0.076 0.266
C -0.136 0.561 -0.836
C 0.571 1.353 -1.876
F 1.934 1.461 -1.694
C -0.723 -0.731 1.011
S -0.716 -1.594 2.349
N -2.769 -0.724 0.463
N -3.272 -1.345 1.293
H 1.790 0.254 1.768
H 2.034 -1.204 0.829
H 2.436 0.371 0.122
H -1.205 0.498 -1.015
H 0.400 0.896 -2.853
H 0.157 2.363 -1.900
H -2.365 -1.733 2.132

Product (Å), at -0.34 eV:
C 1.749 -0.237 0.881
C 0.369 -0.090 0.298
C 0.052 0.587 -0.830
C 0.870 1.356 -1.802
F 2.221 1.405 -1.525
C -0.825 -0.682 0.904
S -0.480 -1.526 2.312
N -4.264 -0.554 -0.178
N -4.300 -1.155 0.739
H 1.765 0.162 1.897
H 2.009 -1.294 0.952
H 2.507 0.268 0.297
H -1.002 0.578 -1.090
H 0.751 0.917 -2.795
H 0.502 2.384 -1.845
H -1.730 -1.924 2.602

Changing bonds at start, saddle and product (Å; atoms numbered as listed): C6–N8 1.49, 2.12, 3.61; N9–H16 1.05, 1.29, 3.27; S7–H16 2.26, 1.67, 1.34